[1,5] shift of a group: 10 computed examples (gas phase, electronic energies; closed-shell steps only)

barrier, reaction energy in kJ/mol
- CO/C(N)=C1/O[SiH2]ONC1=S → CSC1=C(C(N)=O)O[SiH2]ON1: 182 ± 3, -92 ± 3
- CC=C=C(/C=C\F)C(C)N → C#C/C(=C\[C@H](C)F)[C@H](C)N: 367 ± 3, -11 ± 3
- CC1=C(C)N(N)CC1=O → CC(=N\N)/C(C)=C1\CO1: 266 ± 3, +184 ± 3
- O=C(CO)S/C=C1\C=NC1 → O=C(CO)N1C=C(C=S)C1: 279 ± 3, -33 ± 3
- C=CC1=C(CC)SCO1 → C=C1SCO/C1=C/CC: 310 ± 3, +20 ± 3
- C=CC(=C=CS)OC → C#C/C(=C\CS)OC: 195 ± 2, +11 ± 2
- C=C(C)C1=C(C)C1OC → COC/C(C)=C1C=C\1C: 290 ± 2, +52 ± 2
- C=CC1=C(CC)SCO1 → CCC(=S)C1=CCCO1: 296 ± 9, -8 ± 3
- C=C(C)/N=C(/C)C(=C)C → C=C=C(C)/N=C(/C)CC: 325 ± 3, +54 ± 3
- CSCOP(=O)([O-])O → COP(=O)(O)OC[S-]: 315 ± 2, +59 ± 2